[R]C(C)(C)C[OH2+] (loss of methane): computed barriers against R (gas phase, no zero-point energy; products in contact; lowest routes found; machine-learned potential, ±0.5 kcal/mol)

R = amino: CC(C)(N)C[OH2+] → C.CC(=[NH2+])CO

| R | barrier (kcal/mol) | reaction energy (kcal/mol) |
|---|---|---|
| amino | 29 | -21 |
| H | 40 | 36 |
| 2-thienyl | 44 | 3 |
| silyl | 40 | 27 |
| ethyl | 39 | 18 |